Loss of hydrogen fluoride: 9 computed examples (gas phase, no zero-point energy; products apart; closed-shell steps only; ±2 kJ/mol)

(barrier, reaction energy; kJ/mol)
CC[C@@]1(F)SCN[C@]1(F)CCl>>CCC1(F)SCN/C1=C/Cl.F  200  +89
F[B-](F)(F)[OH+]CBr>>F.FB(F)OCBr  116  +51
FCC1(F)CCCC1>>F.F[C@]12CC[C@H](C1)C2  403  +88
CCC/C(C=O)=[N+](F)/N=C\[O-]>>CCCC(=C=O)/N=N/C=O.F  167  -158
N[C@@H]1C[C@@H](PF)O1>>F.NC1CC(=P)O1  284  +107
CC(N)(F)OCF>>CC(=N)OCF.F  163  +48
C=C(Cl)C(C)(F)CCO>>C=C(Cl)C(=C)CCO.F  260  +66
O[C@@]1(F)[C@H]2C[C@]21S>>F.O=C1[C@H]2C[C@@]12S  140  +29
C=CCC(O)(F)C=N>>C=C/C=C(\O)C=N.F  251  +31